Lowest calculated barriers found (gas phase, electronic energies; reactants and products apart; closed-shell steps only)

C=CC(=O)PF

| product | barrier (kcal/mol) | reaction energy (kcal/mol) |
|---|---|---|
| O=C=CCPF | 41.5 ± 0.4 | -0.8 ± 0.4 |
| C=C/C(O)=P\F | 47.0 ± 0.4 | 2.1 ± 0.4 |
| FPC1=CCO1 | 52.6 ± 0.4 | 27.1 ± 0.4 |
| C=CC1OP1F | 54.8 ± 0.4 | -9.6 ± 0.4 |
| CC1C(=O)P1F | 56.4 ± 2.0 | 8.7 ± 0.4 |
| C=C=C(O)PF | 71.3 ± 0.4 | 21.9 ± 0.4 |
| FC/C=C1/OP1 | 72.7 ± 0.4 | 34.5 ± 0.4 |

FC(F)C1CN1

| product | barrier (kcal/mol) | reaction energy (kcal/mol) |
|---|---|---|
| C=[NH+][CH-]C(F)F | 48.5 ± 0.5 | 20.2 ± 0.4 |
| [CH2-]/[NH+]=C/C(F)F | 48.6 ± 0.5 | 20.2 ± 0.4 |
| [CH2-]/[NH+]=C\C(F)F | 50.4 ± 0.5 | 21.0 ± 0.4 |
| CC(=N)C(F)F | 62.9 ± 2.1 | -18.7 ± 0.4 |
| FC(F)[C-]1C[NH2+]1 | 64.3 ± 0.4 | 45.4 ± 0.4 |
| N/C=C/C(F)F | 64.8 ± 0.4 | -16.5 ± 0.4 |
| F[C-](F)C1C[NH2+]1 | 70.9 ± 0.5 | 68.7 ± 0.5 |
| F.F[C@@H]1[C@@H]2CN12 | 73.0 ± 0.5 | 32.0 ± 0.4 |
| NCC=C(F)F | 77.3 ± 2.0 | -5.1 ± 0.4 |
| F[C@@H]1CN[C@H]1F | 77.5 ± 0.4 | -0.9 ± 0.4 |
| F.F/C=C1\CN1 | 80.2 ± 0.4 | 33.5 ± 0.4 |
| F[C@@H]1CN[C@@H]1F | 85.1 ± 0.4 | 0.7 ± 0.4 |
| F.[CH]N/C=C\F | 88.7 ± 0.5 | 47.6 ± 0.4 |
| F/C=C/CNF | 101.2 ± 2.0 | 41.9 ± 0.4 |
| FC1(F)CCN1 | 108.8 ± 0.8 | -13.7 ± 0.4 |

C=COC.CC#CC1CN1

| product | barrier (kcal/mol) | reaction energy (kcal/mol) |
|---|---|---|
| COCCC(C)=C=C1CN1 | 38.1 ± 0.7 | -10.2 ± 0.7 |
| COC1CCNC=C=C1C | 54.2 ± 0.7 | -32.9 ± 0.7 |
| CC#C[C@@H]1CN1[C@@H](C)OC | 54.8 ± 0.7 | -21.0 ± 0.7 |
| CC#CC1CN1CCOC | 86.9 ± 0.9 | -14.1 ± 0.7 |

CCO.OCC1CN1

| product | barrier (kcal/mol) | reaction energy (kcal/mol) |
|---|---|---|
| NC(CO)CCCO | 81.0 ± 0.6 | -34.9 ± 0.6 |

BN(CC)C(F)C(=C)C

| product | barrier (kcal/mol) | reaction energy (kcal/mol) |
|---|---|---|
| C=C(C)/C=[N+](\[BH2-]F)CC | 31.2 ± 0.6 | -12.7 ± 0.6 |
| CCN1BC(C)(C)C1F | 44.0 ± 0.6 | -5.3 ± 0.6 |
| [BH3-]/[N+](CC)=C(/F)C(=C)C | 52.8 ± 0.6 | 26.4 ± 0.6 |
| B=NCC.CC(C)=CF | 62.1 ± 0.6 | 20.9 ± 0.6 |
| BNC(F)C(=C)C.C=C | 94.2 ± 0.7 | 20.9 ± 0.6 |

CC1COSC1.CSOC=C=O

| product | barrier (kcal/mol) | reaction energy (kcal/mol) |
|---|---|---|
| CSO[C@@H]1OC[C@H](C)CSC1=O | 31.1 ± 2.2 | -55.7 ± 0.8 |
| CSO[C@@H](C=O)C[C@H]1COSC1 | 53.4 ± 2.2 | -32.9 ± 0.8 |

C=[N+]=[N-].O=C(O)C1CN1

| product | barrier (kcal/mol) | reaction energy (kcal/mol) |
|---|---|---|
| O[C@@]1([C@H]2CN2)CN=NO1 | 22.4 ± 0.6 | 6.8 ± 0.6 |
| O[C@@]1([C@@H]2CN2)N=NCO1 | 34.6 ± 0.6 | -9.0 ± 0.6 |
| C=NN=C.N=CC(=O)O | 49.5 ± 0.7 | -7.9 ± 0.6 |
| C=N.C=N/N=C\C(=O)O | 52.1 ± 2.1 | -1.4 ± 0.6 |
| C=[N+]1CNC(C(=O)O)[N-]1 | 59.4 ± 2.1 | -19.9 ± 0.7 |
| C=CC(=O)O.C=NN=N | 62.1 ± 2.1 | 4.9 ± 0.6 |
| C=NN1CC(C(=O)O)N1 | 62.7 ± 0.7 | -0.9 ± 0.6 |

C=C=C1CCS[C@@H]([C@H](C)O)C1

| product | barrier (kcal/mol) | reaction energy (kcal/mol) |
|---|---|---|
| C.C=C=C1CCSC(C=O)C1 | 91.9 ± 0.8 | 12.0 ± 0.8 |

CNC.N#CCC1CN1

| product | barrier (kcal/mol) | reaction energy (kcal/mol) |
|---|---|---|
| CN(C)C(=N)CC1CN1 | 48.1 ± 0.6 | -12.8 ± 0.6 |
| C1=NC1.C=C=N.CNC | 57.6 ± 0.6 | 58.6 ± 0.6 |

Cl.c1csc(C2CN2)c1

| product | barrier (kcal/mol) | reaction energy (kcal/mol) |
|---|---|---|
| Cl[C@@H]1C=C([C@H]2CN2)SC1 | 30.5 ± 0.7 | 0.0 ± 0.6 |
| Cl[C@@]1([C@H]2CN2)C=CCS1 | 30.6 ± 0.7 | 3.0 ± 0.6 |
| Cl[C@@]1([C@H]2CN2)CC=CS1 | 34.9 ± 0.7 | 2.9 ± 0.6 |
| Cl[C@@H]1C=C[C@@H]([C@H]2CN2)S1 | 37.5 ± 0.6 | 3.3 ± 0.6 |
| Cl[C@@H]1C=CS[C@H]1[C@@H]1CN1 | 38.7 ± 0.7 | 3.0 ± 0.6 |
| Cl[C@@H]1CC=C([C@H]2CN2)S1 | 39.4 ± 0.7 | 2.8 ± 0.6 |

C#[N+][O-].N#CC1CN1

| product | barrier (kcal/mol) | reaction energy (kcal/mol) |
|---|---|---|
| c1noc(C2CN2)n1 | 11.5 ± 0.6 | -56.2 ± 0.6 |
| N#CC1CN1.[C-]#[N+]O | 51.0 ± 0.6 | 14.7 ± 0.6 |

C1CN1.CN(C)C

| product | barrier (kcal/mol) | reaction energy (kcal/mol) |
|---|---|---|
| C1=NC1.CN(C)C.[H][H] | 71.2 ± 0.5 | 42.2 ± 0.5 |